Calculated relative energies of isomers, kcal/mol (gas phase, no zero-point energy; best shapes found)

| isomer | energy |
|---|---|
| CC1(C)PCC1=O | 0.0 |
| COC1=CPC1C | 22.9 ± 0.5 |
| COC1=C(C)PC1 | 23.5 ± 0.5 |
| COC1CP=C1C | 25.7 ± 0.5 |
| C=C(OC)C(C)=P | 28.1 ± 0.5 |
| CO[C@@]12CP1[C@H]2C | 32.2 ± 0.5 |

| isomer | energy |
|---|---|
| CC1=COC(=O)C1C | 0.0 |
| Cc1coc(O)c1C | 10.3 ± 0.3 |
| CC(=O)/C=C(/C)C=O | 16.4 ± 0.3 |
| C/C(C=O)=C(\C)C=O | 20.3 ± 0.3 |
| CC(C)(C=O)C=C=O | 23.1 ± 0.3 |
| CC(=C=O)C(C)C=O | 24.9 ± 0.3 |
| CC(=C=O)/C(C)=C\O | 29.5 ± 0.3 |

| isomer | energy |
|---|---|
| NC=C=C(O)C(F)(Cl)Br | 0.0 |
| NC(O)C(Br)=C=C(F)Cl | 1.7 ± 0.6 |
| NC(O)C(F)=C=C(Cl)Br | 3.1 ± 0.6 |
| N[C@@H](O)C#C[C@@](F)(Cl)Br | 6.8 ± 0.6 |

| isomer | energy |
|---|---|
| C/C=C/C(=[NH2+])O | 0.0 |
| CC1CC(=[NH2+])O1 | 9.3 ± 0.4 |
| CC1CC(=O)[NH2+]1 | 19.0 ± 0.4 |
| C[CH+]CC(N)=O | 40.1 ± 0.4 |

| isomer | energy |
|---|---|
| CC(=O)C(=O)C1SP1F | 0.0 |
| CC(=O)C(=O)P1SC1F | 36.0 ± 0.6 |
| C=C(O)C(=O)P1SC1F | 41.3 ± 0.6 |
| CC(=O)/C(O)=P/C(F)=S | 42.3 ± 0.6 |
| CC(=O)C(=O)PC(F)=S | 47.5 ± 0.6 |
| CC(=O)C(=O)/P=C(/F)S | 49.0 ± 0.6 |

| isomer | energy |
|---|---|
| C=C=C=C(Cl)C#N | 0.0 |
| C=C1[C]N=C=C1Cl | 62.6 ± 0.6 |
| ClC1=C2CC23N=C13 | 83.5 ± 0.5 |
| ClC1=C=C2CC2=N1 | 87.5 ± 0.5 |

| isomer | energy |
|---|---|
| N=C(N)Cc1ccncc1 | 0.0 |
| NC1=NC2CN=CC=C2C1 | 18.9 ± 0.7 |
| NC1=N[C@@H]2C=NC=C[C@H]2C1 | 25.9 ± 0.7 |

| isomer | energy |
|---|---|
| CSC1C=C(C)[SiH2]O1 | 0.0 |
| CSC1=CC(C)[SiH2]O1 | 2.3 ± 0.6 |
| CSC(=O)/C=C(/C)[SiH3] | 23.5 ± 0.6 |
| CS/C(O)=C/C(C)=[SiH2] | 61.8 ± 0.6 |

| isomer | energy |
|---|---|
| C=[O+]Cc1ccc(F)cc1 | 0.0 |
| FC1=CC2COCC2=C[CH+]1 | 8.8 ± 0.7 |
| F[C+]1C=CC2(C=C1)COC2 | 20.9 ± 0.7 |

| isomer | energy |
|---|---|
| N#CN(C=O)CO | 0.0 |
| N#C/N=C/OCO | 10.4 ± 0.5 |
| N#CN1COC1O | 23.7 ± 0.5 |